[1,5] hydrogen shift, calculated barrier (electronic energies, gas phase; closed-shell steps only)

barrier in kJ/mol
C=C(O)/N=C(\O)C(=C)Br>>C=C(Br)C(=O)/N=C(\C)O  58 ± 3
OC#CC(=S)C1CS1>>O=C=C=C(S)C1CS1  119 ± 2
C=C(C)C(=O)N=C(C)C>>C=C(C)/N=C(\O)C(=C)C  140 ± 3
CC/C(NC)=C(/C#CO)SC>>CC/C(=N\C)C(=C=CO)SC  158 ± 3
C/C=C(Br)/C(C=O)=N\C>>C=N/C(C=O)=C(/Br)CC  161 ± 3
CCC/C(=C/P)C(=S)Cl>>CCC/C(C=P)=C(\S)Cl  196 ± 9
C#CCC(=O)/C=C(/C)[O-]>>[C-]#CCC(=O)CC(C)=O  237 ± 2
N=C(F)/C=C(\F)C1CCC1>>N/C(F)=C\C(F)=C1CCC1  270 ± 3
OC1CC(=S)N=C1Br>>OC1=C(Br)N=C(S)C1  282 ± 2
CC#C/C(B(C)C)=C(/C)N>>C=C(N)C(=C=CC)B(C)C  308 ± 3